Calculated reactions, lowest barriers found (electronic energies, gas phase; relative to the pair in contact; products in contact)

O.OB(O)[N+]#CCS
1. OB(O)/[NH+]=C(/O)CS; activation energy 166 ± 2 kJ/mol; energy change -121 ± 2 kJ/mol  (addition)
C=[N+]([O-])[O-].CC(=O)C(C)Br
1. C=[N+]([O-])OC(C)C(C)=O.[Br-]; activation energy 42 ± 4 kJ/mol; energy change -46 ± 4 kJ/mol  (substitution at carbon)
C=[N+]([O-])[O-].CC(Br)c1ccc(N)cc1
1. C=[N+]([O-])OC(C)c1ccc(N)cc1.[Br-]; activation energy 62 ± 5 kJ/mol; energy change -57 ± 5 kJ/mol  (substitution at carbon)
2. C=Cc1ccc(N)cc1.[Br-].[CH2-][N+](=O)O; activation energy 102 ± 4 kJ/mol; energy change -22 ± 5 kJ/mol  (loss of bromide)
3. C=Cc1ccc(N)cc1.C[N+](=O)[O-].[Br-]; activation energy 107 ± 4 kJ/mol; energy change -106 ± 5 kJ/mol  (loss of bromide)
CC(=[OH+])CC#N.O
1. CC(O)(O)CC#[NH+]; activation energy 100 ± 2 kJ/mol; energy change -27 ± 2 kJ/mol  (addition)
2. CC(O)(C#N)C[OH2+]; activation energy 215 ± 2 kJ/mol; energy change 69 ± 2 kJ/mol
3. CC#N.CC(O)=[OH+]; activation energy 297 ± 2 kJ/mol; energy change -104 ± 2 kJ/mol